Loss of acetaldehyde, calculated (gas phase, no zero-point energy; products apart; closed-shell steps only; from a machine-learned potential, ±0.6 kcal/mol)

(reaction energy, barrier; kcal/mol)
C=CO[C@H](O)[C@@](C)(N)O>>CC(N)(O)C=O.CC=O  5.5  36.6
CCP[C@H](C)[C@H](C)O>>CC=O.CCPCC  13.9  88.9
CCOC(F)N=C=O>>CC=O.O=C/N=C/F  28.9  59.0
CCOC([SiH3])C(C)=C=S>>C/C(C=S)=C\[SiH3].CC=O  -2.5  41.0